Easiest calculated reactions found for O/C=C\OC(F)(F)F, by partner (electronic energies, gas phase; reactants and products apart; closed-shell steps only; ±3 kJ/mol)

- borane → BC(CO)OC(F)(F)F (barrier -19 kJ/mol, reaction energy -114 kJ/mol)
- phosphaethene → CPC(C=O)OC(F)(F)F (barrier 72 kJ/mol, reaction energy -141 kJ/mol)
- vinyl alcohol → C[C@@H](O)[C@@H](C=O)OC(F)(F)F (barrier 114 kJ/mol, reaction energy -126 kJ/mol)
- hydrogen fluoride → OC(F)COC(F)(F)F (barrier 169 kJ/mol, reaction energy -78 kJ/mol)
- silane → FC(F)(F)O/C=C\O[SiH3].[H][H] (barrier 189 kJ/mol, reaction energy -52 kJ/mol)
- water → OC(O)COC(F)(F)F (barrier 239 kJ/mol, reaction energy -78 kJ/mol)
- trimethylamine → CNC.CO/C=C\OC(F)(F)F (barrier 297 kJ/mol, reaction energy 43 kJ/mol)